Calculated reaction energies (gas phase, electronic energies; products apart; closed-shell steps only; from a machine-learned potential, ±0.6 kcal/mol)

Reactions of CN[C@H](C(C)C)[C@H](C)S
→ C/[NH+]=C(\C(C)C)C(C)[S-].[H][H]: ΔE = +39.5 kcal/mol
→ C=CC(NC)C(C)C.S: ΔE = +21.3 kcal/mol
→ C.CNC(C=S)C(C)C: ΔE = +18.6 kcal/mol
→ C/N=C\C(C)C.CCS: ΔE = +18.9 kcal/mol


Reactions of CC(=C=C=S)C1(C)CC1
→ CC1=C(C)C(=C=S)CC1: ΔE = -34.7 kcal/mol
→ CC1=C(C)CCSC#C1: ΔE = +1.1 kcal/mol
→ C=C(CC)C(C)=C=C=S: ΔE = -8.2 kcal/mol
→ CC#CC=S.CC1=CC1: ΔE = +54.4 kcal/mol


Reactions of CC[C@]1(NC)C[C@@H]1C
→ CCC/C(CC)=N/C: ΔE = -13.1 kcal/mol
→ CCC(=N)C(C)CC: ΔE = -21.0 kcal/mol


Reactions of OC/C=C/NBr
→ N=CC(Br)CO: ΔE = -25.3 kcal/mol
→ Br.N=C/C=C/O: ΔE = -13.4 kcal/mol
→ OCC/C=N/Br: ΔE = -9.0 kcal/mol